Addition: 25 computed examples (electronic energies, gas phase; relative to separate molecules; closed-shell steps only; machine-learned potential)

reaction energy in kcal/mol
- C=NC(C)CS.C=NCC=C=O → C=NC/C=C(/O)SCC(C)N=C: -15.1 ± 0.8
- C=C=S.O/N=C1\CCO1 → ON(CC=S)C1=CCO1: 0.6 ± 0.6
- O/C(F)=C(\O)P.O=C(CO)NO → O=C(F)[C@](O)(P)[C@](O)(CO)NO: -21.8 ± 0.8
- C=C(F)C1CC1.C=CC(=S)C#N → C=CC(=C=N)S[C@H]1C[C@@H]1C(=C)F: 0.7 ± 0.8
- C=C(C)/C=C\O.CC(F)S → CC(F)(S)C(C)(C)/C=C\O: -18.9 ± 0.7
- CC(N)C#CBr.NC1=C(F)[SiH2]1 → CC(N)=C=C(Br)[C@]1(F)[SiH2][C@H]1N: -31.4 ± 0.8
- C/C(F)=C(/C)S.O=C(S)Cl → C=C(S)[C@](C)(F)O[C@H](S)Cl: 4.2 ± 0.7
- C=C(F)C1CC1.C=CC(=S)C#N → C=CC(=C=N)SC1(C(=C)F)CC1: 1.6 ± 0.8
- C/C(F)=C(/C)S.O=C(S)Cl → CC(=S)[C@](C)(F)[C@](O)(S)Cl: -4.5 ± 0.7
- C=C(N)[SiH2]Br.N#C/C=C1\CP1 → CC(N)([SiH2]Br)P1C/C1=C\C#N: -22.6 ± 0.8
- CC(F)/C=C/N.Cc1nsc(Br)c1Cl → CC1=NS[C@](Br)([C@@H](C=N)[C@H](C)F)[C@H]1Cl: -2.3 ± 1.0
- C/N=C\OP.FC1=CC1Cl → C=N[C@H](OP)[C@H]1[C@H](F)[C@@H]1Cl: -43.0 ± 0.7
- F/C=C\CNS.NC1=CCC1P → N[C@]1([C@H](F)/C=C\NS)CC[C@H]1P: -28.9 ± 0.8
- C=C(F)C1CC1.C=CC(=S)C#N → CC(CC(F)=C1CC1)C(=S)C#N: -11.4 ± 0.8
- CCC(=O)C#N.CNC(N)Cl → CCC([O-])=C=[NH+]C(N)(Cl)NC: 22.3 ± 0.8
- CNOC#CF.O=C1[C@H](Br)[C@@H]1F → CNO/C(=C\F)OC1=C(F)C1Br: -43.8 ± 0.8
- C=C=S.O/N=C1\CCO1 → CC(=S)N(O)C1=CCO1: -18.9 ± 0.6
- CC(C)=CN=S.C[C@]1(O)O[C@@H]1F → CC(C)=C/N=[SH]\C1(F)OC1(C)O: 10.5 ± 2.2
- C=C=S.O/N=C1\CCO1 → C=CSC1(N=O)CCO1: -3.8 ± 0.6
- C=C(C#N)CF.CC[SiH]1CC1 → CC[Si]1(N=C=C(C)CF)CC1: -23.6 ± 0.8
- C=CSC(O)S.S=NC1C=C1S → C[C@H](S[C@@H](O)S)[C@@H]1C(=S)[C@@H]1N=S: -38.2 ± 2.2
- C=NC(C)=C=S.O/C=C(\O)CCl → C=N[C@H](C)C(=S)[C@](O)(C=O)CCl: -29.7 ± 0.8
- C/C=C(\F)N=O.CC([SiH3])(P)S → C[C@H]([SiH2][C@](C)(P)S)/C(F)=N\O: -45.2 ± 0.8
- C=C1NN1CC.FC1=NCN=N1 → CCN1N=C1CN1CN=C(F)N1: -8.6 ± 0.8
- CBC.CC1=C(CCl)S1 → CB(C)[C@]1(C)S[C@H]1CCl: -66.6 ± 0.6